Reactions found by calculation (gas phase, electronic energies; products apart; closed-shell steps only; ±0.5 kcal/mol)

reactant: CC[C@H:1]([C@H](C)CO)[C@H:2](C)[OH:3]
product: CC/[C:1](C(C)CO)=[CH:2]\C.[OH2:3]
bonds: broken C1–H4, C2–O3; formed O3–H4
barrier: 69 kcal/mol
reaction energy: +8 kcal/mol

reactant: CC[C@@H]([C@H](C)O)[C@H:1](C)[CH2:2][OH:3]
product: CC[C@@H]([C@H](C)O)[C:1](C)=[CH2:2].[OH2:3]
bonds: broken C1–H4, C2–O3; formed O3–H4
barrier: 69 kcal/mol
reaction energy: +7 kcal/mol

reactant: CC[C@H]([C@H](C)CO)[C@H:1]([CH3:2])[OH:3]
product: CC[C@H]([C@H](C)CO)[CH:1]=[O:3].[CH4:2]
bonds: broken C1–C2, O3–H4; formed C2–H4
barrier: 88 kcal/mol
reaction energy: +9 kcal/mol